Isomers, calculated energies in kJ/mol (electronic energies, gas phase; best shapes found; machine-learned potential, ±3 kJ/mol)

| isomer | energy |
|---|---|
| CNC(C)C[SiH3] | 0 |
| CC(C)NC[SiH3] | 5 |
| CC(C)[NH2+]C[SiH2-] | 178 |

| isomer | energy |
|---|---|
| C=CN1C[C@H](N=O)C[C@@H]1N | 0 |
| C=CNCC(CC=N)N=O | 57 |
| C/C=N\CC(CC=N)N=O | 58 |

| isomer | energy |
|---|---|
| CCO[C@H](CC=O)[C@@H](C)F | 0 |
| CCO[C@H](/C=C\O)[C@@H](C)F | 20 |
| CCO[C@H](/C=C/O)[C@@H](C)F | 37 |

| isomer | energy |
|---|---|
| O=C1C[BH2-][O+]=CC(F)=C1Cl | 0 |
| BCC(=O)/C(Cl)=C(/F)C=O | 46 |
| BCC(=O)C1(Cl)OC=C1F | 162 |
| B/C=C(\O)C1(Cl)OC=C1F | 174 |